Calculated reaction path (gas phase, electronic energies; from a machine-learned potential, ±0.6 kcal/mol)

C=C(C)[C@]1(Cl)C[C@H]1OC → CO/C=C/C(Cl)=C(C)C

20
reactant, positions in Å
C 0.39 -2.12 1.46
C -0.18 -1.60 0.37
C -1.36 -2.22 -0.30
C 0.32 -0.32 -0.21
Cl 0.75 -0.44 -1.92
C 1.10 0.69 0.57
C -0.33 0.99 0.18
O -0.69 1.93 -0.76
C 0.27 2.92 -1.08
H 0.01 -3.03 1.90
H 1.25 -1.66 1.92
H -1.70 -3.10 0.24
H -1.12 -2.51 -1.32
H -2.19 -1.50 -0.36
H 1.30 0.49 1.62
H 1.89 1.19 0.04
H -1.07 0.90 0.97
H 0.64 3.42 -0.19
H -0.24 3.64 -1.72
H 1.11 2.49 -1.64

20
transition state, 50.4 kcal/mol above the reactant
C -0.23 -1.48 1.48
C -0.45 -1.70 0.07
C -0.88 -3.04 -0.44
C -0.17 -0.64 -0.72
Cl -0.40 -0.62 -2.44
C 0.44 0.55 -0.05
C -0.47 1.63 0.04
O -0.18 2.94 -0.07
C 1.18 3.29 -0.28
H 0.04 -2.34 2.09
H -0.79 -0.71 2.01
H -0.48 -3.82 0.20
H -0.54 -3.21 -1.46
H -1.96 -3.13 -0.43
H 0.61 -0.02 1.01
H 1.43 0.80 -0.43
H -1.52 1.47 0.19
H 1.81 2.94 0.54
H 1.20 4.37 -0.32
H 1.54 2.88 -1.22

20
product, -17.6 kcal/mol relative to the reactant
C -0.52 -1.27 1.45
C -0.49 -1.54 -0.02
C -1.06 -2.87 -0.41
C 0.02 -0.67 -0.90
Cl 0.15 -1.08 -2.60
C 0.53 0.68 -0.64
C -0.21 1.59 0.01
O 0.13 2.86 0.31
C 1.41 3.28 -0.12
H -0.14 -2.14 1.99
H -1.54 -1.10 1.80
H -0.48 -3.68 0.05
H -1.08 -3.03 -1.48
H -2.08 -2.96 -0.03
H 0.08 -0.40 1.72
H 1.49 0.93 -1.06
H -1.20 1.36 0.37
H 2.19 2.65 0.32
H 1.52 4.30 0.21
H 1.48 3.23 -1.21

Changing bonds at start, saddle and product (Å; atoms numbered as listed): C4–C7 1.51, 2.42, 2.44; C6–H15 1.08, 1.21, 2.64; C1–H15 2.77, 1.75, 1.09


C=C(Cl)C#C/C(C)=C\S → C=C(Cl)C=C=C(C)C=S ([1,5] hydrogen shift)

16
reactant, positions in Å
C 3.12 0.02 1.50
C 2.54 -0.29 0.34
Cl 3.50 -0.88 -0.98
C 1.15 -0.18 0.08
C -0.03 -0.09 -0.17
C -1.42 0.00 -0.46
C -2.02 -1.07 -1.32
C -2.16 1.02 0.02
S -1.62 2.36 1.00
H 2.52 0.38 2.32
H 4.19 -0.08 1.64
H -1.89 -2.05 -0.86
H -3.08 -0.90 -1.47
H -1.53 -1.10 -2.29
H -3.22 1.06 -0.21
H -0.33 2.01 1.03

16
transition state, 29.8 kcal/mol above the reactant
C 2.87 0.78 1.64
C 2.32 0.19 0.57
Cl 3.31 -0.29 -0.77
C 0.91 -0.06 0.44
C 0.05 -0.56 -0.37
C -1.25 -0.31 -0.75
C -2.13 -1.30 -1.46
C -1.78 0.84 -0.16
S -1.01 1.93 0.87
H 2.24 1.06 2.47
H 3.92 0.99 1.68
H -2.15 -2.25 -0.92
H -3.14 -0.93 -1.54
H -1.75 -1.50 -2.46
H -2.86 0.94 -0.21
H 0.16 0.68 1.15

16
product, 0.8 kcal/mol relative to the reactant
C 2.98 -0.05 1.81
C 2.02 0.02 0.88
Cl 2.44 0.24 -0.79
C 0.60 -0.09 1.17
C -0.36 -0.01 0.28
C -1.30 0.10 -0.63
C -1.83 -1.09 -1.38
C -1.86 1.41 -0.97
S -1.50 2.84 -0.29
H 2.70 -0.19 2.84
H 4.02 0.03 1.55
H -1.38 -2.01 -1.02
H -2.92 -1.17 -1.27
H -1.62 -0.99 -2.45
H -2.59 1.38 -1.78
H 0.33 -0.22 2.22

Bond lengths, start to saddle to product (Å; atoms in order): S9–H16 1.34, 1.74, 4.36; C4–H16 2.81, 1.27, 1.08


C=C(O)/C=C(\O)CO → C/C(O)=C\C(=O)CO ([1,5] hydrogen shift)

16
reactant, positions in Å
C -1.87 -0.40 1.58
C -1.51 0.48 0.64
O -2.45 1.33 0.13
C -0.16 0.60 0.07
C 0.56 -0.46 -0.32
O 0.18 -1.75 -0.21
C 1.91 -0.38 -0.96
O 2.25 0.97 -1.17
H -2.90 -0.46 1.91
H -1.13 -0.99 2.09
H -2.08 1.75 -0.65
H 0.25 1.58 -0.11
H -0.71 -1.76 0.18
H 1.87 -0.94 -1.90
H 2.62 -0.88 -0.31
H 3.16 1.01 -1.49

16
transition state, 17.0 kcal/mol above the reactant
C -1.81 -0.69 1.26
C -1.37 0.51 0.68
O -2.30 1.44 0.40
C -0.06 0.67 0.20
C 0.62 -0.48 -0.18
O 0.21 -1.67 0.08
C 1.85 -0.42 -1.04
O 2.15 0.92 -1.39
H -2.88 -0.81 1.36
H -1.22 -1.03 2.11
H -1.92 2.09 -0.20
H 0.31 1.63 -0.15
H -0.94 -1.47 0.51
H 1.66 -1.05 -1.91
H 2.67 -0.87 -0.47
H 3.02 0.93 -1.79

16
product, -12.1 kcal/mol relative to the reactant
C -1.96 -0.78 1.16
C -1.33 0.43 0.58
O -2.11 1.52 0.74
C -0.13 0.52 -0.04
C 0.76 -0.61 -0.24
O 0.58 -1.74 0.20
C 2.02 -0.39 -1.06
O 2.17 0.97 -1.42
H -3.03 -0.63 1.23
H -1.56 -0.96 2.16
H -1.66 2.29 0.37
H 0.20 1.47 -0.43
H -1.72 -1.66 0.57
H 1.94 -1.04 -1.93
H 2.86 -0.74 -0.45
H 2.95 1.05 -1.97

Bond lengths, start to saddle to product (Å; atoms in order): O6–H13 0.97, 1.24, 2.33; C1–H13 2.27, 1.39, 1.08